Reactions found by calculation (gas phase, electronic energies; reactants and products apart; from a machine-learned potential)

C[C:1](C(F)(F)F)=[O:2].[BH2:3][OH:4] → C[C:1](C(F)(F)F)([O:2][BH2:3])[OH:4] (two become one): broken B3–O4; formed C1–O4, O2–B3; barrier 20.0 ± 0.7 kcal/mol, energy change -12.0 ± 0.6 kcal/mol

O=C(C(F)(F)F)[CH3:1].O[BH2:2] → O=C(C(F)(F)F)[CH2:1][BH:2]O.[H:3][H:4] (exchange): broken C1–H3, B2–H4; formed C1–B2, H3–H4; barrier 44.5 ± 0.6 kcal/mol, energy change 1.3 ± 0.6 kcal/mol

O=[C:1]([CH3:2])[C:3](F)(F)[F:4].O[BH2:5] → O=[CH:1][C:3](F)(F)[CH3:2].O[BH:5][F:4] (exchange): broken C1–C2, C3–F4, B5–H6; formed C1–H6, C2–C3, F4–B5; barrier 50.6 ± 0.7 kcal/mol, energy change -44.5 ± 0.6 kcal/mol

---

C1CC1C[CH:1]=[O:2].O[BH2:3] → O[BH:3][O:2][CH2:1]CC1CC1 (addition): broken B3–H4; formed C1–H4, O2–B3; barrier 11.2 ± 0.6 kcal/mol, energy change -54.4 ± 0.6 kcal/mol

B[OH:3].C1CC1C[CH:1]=[O:2] → B[O:3][CH:1](CC1CC1)[OH:2] (addition): broken O3–H4; formed C1–O3, O2–H4; barrier 39.8 ± 0.6 kcal/mol, energy change -11.5 ± 0.6 kcal/mol

O=C[CH2:1]C1CC1.O[BH2:2] → O=C[CH:1](C1CC1)[BH:2]O.[H:3][H:4] (exchange): broken C1–H3, B2–H4; formed C1–B2, H3–H4; barrier 45.0 ± 0.6 kcal/mol, energy change 2.9 ± 0.6 kcal/mol

O=[CH:1][CH2:2]C1CC1.O[BH2:3] → O=[CH2:1].O[BH:3][CH2:2]C1CC1 (exchange): broken C1–C2, B3–H4; formed C1–H4, C2–B3; barrier 51.2 ± 0.6 kcal/mol, energy change -3.4 ± 0.6 kcal/mol

B[OH:3].O=[CH:1][CH2:2]C1CC1 → B[O:3][CH:1]=O.C1CC1[CH3:2] (exchange): broken C1–C2, O3–H4; formed C1–O3, C2–H4; barrier 72.6 ± 0.6 kcal/mol, energy change -1.3 ± 0.6 kcal/mol

---

FCC[CH:1]=[O:2].[BH2:3][OH:4] → FCC[CH:1]([O:2][BH2:3])[OH:4] (two become one): broken B3–O4; formed C1–O4, O2–B3; barrier 15.9 ± 0.5 kcal/mol, energy change -11.3 ± 0.5 kcal/mol

O=[CH:1]CCF.O[BH2:2] → O=[C:1](CCF)[BH:2]O.[H:3][H:4] (exchange): broken C1–H3, B2–H4; formed C1–B2, H3–H4; barrier 44.0 ± 0.5 kcal/mol, energy change 3.3 ± 0.5 kcal/mol

O=C[CH2:1]CF.O[BH2:2] → O=C[CH:1](CF)[BH:2]O.[H:3][H:4] (exchange): broken C1–H3, B2–H4; formed C1–B2, H3–H4; barrier 46.6 ± 0.5 kcal/mol, energy change -0.7 ± 0.5 kcal/mol

---

C1CC1C[CH:1]=[O:2].N[OH:3] → N[O:3][CH:1](CC1CC1)[OH:2] (addition): broken O3–H4; formed C1–O3, O2–H4; barrier 33.6 ± 0.6 kcal/mol, energy change -16.3 ± 0.6 kcal/mol

N[OH:3].O=[CH:1][CH2:2]C1CC1 → C1CC1[CH3:2].N[O:3][CH:1]=O (exchange): broken C1–C2, O3–H4; formed C1–O3, C2–H4; barrier 68.0 ± 0.6 kcal/mol, energy change -11.6 ± 0.6 kcal/mol

---

CC(C)[C:1](C)=[O:2].O[NH2:3] → CC(C)[C:1](C)([OH:2])[NH:3]O (addition): broken N3–H4; formed C1–N3, O2–H4; barrier 33.2 ± 0.6 kcal/mol, energy change -13.2 ± 0.6 kcal/mol

CC(C)[C:1](C)=[O:2].N[OH:3] → CC(C)[C:1](C)([OH:2])[O:3]N (addition): broken O3–H4; formed C1–O3, O2–H4; barrier 34.2 ± 0.6 kcal/mol, energy change -11.9 ± 0.6 kcal/mol

CC(C)[C:1](=O)[CH3:2].N[OH:3] → CC(C)[C:1](=O)[O:3]N.[CH4:2] (exchange): broken C1–C2, O3–H4; formed C1–O3, C2–H4; barrier 64.0 ± 0.6 kcal/mol, energy change -14.1 ± 0.6 kcal/mol

C[C:1](=O)[CH:2](C)C.O[NH2:3] → C[C:1](=O)[NH:3]O.C[CH2:2]C (exchange): broken C1–C2, N3–H4; formed C1–N3, C2–H4; barrier 66.3 ± 0.6 kcal/mol, energy change -10.2 ± 0.6 kcal/mol

C[C:1](=O)[CH:2](C)C.N[OH:3] → C[C:1](=O)[O:3]N.C[CH2:2]C (exchange): broken C1–C2, O3–H4; formed C1–O3, C2–H4; barrier 68.2 ± 0.6 kcal/mol, energy change -10.8 ± 0.6 kcal/mol

---

FCC[CH:1]=[O:2].N[OH:3] → N[O:3][CH:1](CCF)[OH:2] (addition): broken O3–H4; formed C1–O3, O2–H4; barrier 33.7 ± 0.5 kcal/mol, energy change -17.0 ± 0.5 kcal/mol

FCC[CH:1]=[O:2].[NH2:3][OH:4] → FCC[CH:1]1[O:2][NH:3]1.[OH2:4] (exchange): broken N3–O4, N3–H5; formed C1–N3, O2–N3, O4–H5; barrier 49.6 ± 0.5 kcal/mol, energy change 5.5 ± 0.5 kcal/mol

O=[CH:1][CH2:2]CF.[NH2:3][OH:4] → FC[CH3:2].O=[CH:1][NH2+:3][O-:4] (exchange): broken C1–C2, O4–H5; formed C1–N3, C2–H5; barrier 53.4 ± 0.5 kcal/mol, energy change 24.1 ± 0.5 kcal/mol

---

C[C:1](C1CC1)=[O:2].O[NH2:3] → C[C:1](C1CC1)([OH:2])[NH:3]O (addition): broken N3–H4; formed C1–N3, O2–H4; barrier 30.0 ± 0.6 kcal/mol, energy change -9.3 ± 0.6 kcal/mol

C[C:1](C1CC1)=[O:2].N[OH:3] → C[C:1](C1CC1)([OH:2])[O:3]N (addition): broken O3–H4; formed C1–O3, O2–H4; barrier 35.3 ± 0.6 kcal/mol, energy change -9.5 ± 0.6 kcal/mol

C[C:1](=O)[CH:2]1CC1.O[NH2:3] → C1C[CH2:2]1.C[C:1](=O)[NH:3]O (exchange): broken C1–C2, N3–H4; formed C1–N3, C2–H4; barrier 62.8 ± 0.6 kcal/mol, energy change -6.1 ± 0.6 kcal/mol

CC(=O)C1[CH2:1][CH2:2]1.O[NH2:3] → CC(=O)C([CH2:1][NH:3]O)[CH3:2] (two become one): broken C1–C2, N3–H4; formed C1–N3, C2–H4; barrier 80.1 ± 2.1 kcal/mol, energy change -23.7 ± 0.6 kcal/mol

---

C[C:1](C(N)=O)=[O:2].O[NH2:3] → C[C:1](C(N)=O)([OH:2])[NH:3]O (addition): broken N3–H4; formed C1–N3, O2–H4; barrier 27.4 ± 0.6 kcal/mol, energy change -14.3 ± 0.6 kcal/mol

CC(=O)[C:1](N)=[O:2].O[NH2:3] → CC(=O)[C:1](N)([OH:2])[NH:3]O (addition): broken N3–H4; formed C1–N3, O2–H4; barrier 34.2 ± 0.6 kcal/mol, energy change -1.7 ± 0.6 kcal/mol

CC(=O)[C:1](=O)[NH2:2].N[OH:3] → CC(=O)[C:1](=O)[O:3]N.[NH3:2] (exchange): broken C1–N2, O3–H4; formed C1–O3, N2–H4; barrier 38.2 ± 0.6 kcal/mol, energy change 5.4 ± 0.6 kcal/mol